Lowest calculated barriers found (electronic energies, gas phase; reactants and products apart; closed-shell steps only)

From O[C@]12C[C@H]1OCCP2
→ CC1OCCPC1=O: ΔE = -1.00 ± 0.02 eV, Ea = 2.65 ± 0.09 eV
→ O=C1CCOCCP1: ΔE = -0.86 ± 0.02 eV, Ea = 2.67 ± 0.09 eV
→ C1CP=C2CC2O1.O: ΔE = 1.11 ± 0.02 eV, Ea = 2.70 ± 0.03 eV  (loss of water)
→ C=CP[C@@]1(O)C[C@H]1O: ΔE = 0.44 ± 0.02 eV, Ea = 3.21 ± 0.02 eV
→ C1=C2PCCOC12.O: ΔE = 1.43 ± 0.02 eV, Ea = 3.44 ± 0.02 eV  (loss of water)


From C/N=C(\C)C1=CCC1
→ C=CC(=C)/C(C)=N/C: ΔE = -0.19 ± 0.02 eV, Ea = 1.56 ± 0.03 eV  (ring opening)
→ CN/C(C)=C1/C=CC1: ΔE = 0.29 ± 0.02 eV, Ea = 3.19 ± 0.02 eV  ([1,5] hydrogen shift)


From C#CP(=[NH2+])=C([O-])CCC
→ C=C=PN.CCC=C=O: ΔE = 1.23 ± 0.03 eV, Ea = 2.58 ± 0.09 eV
→ CC1CC#P(N)C(=O)C1: ΔE = 1.14 ± 0.03 eV, Ea = 3.06 ± 0.03 eV
→ C#CP(N)/C(O)=C\CC: ΔE = 0.47 ± 0.03 eV, Ea = 3.14 ± 0.03 eV  ([1,3] hydrogen shift)
→ NP1#CCCCCC1=O: ΔE = 1.28 ± 0.03 eV, Ea = 3.15 ± 0.09 eV
→ CCC1CC#P(N)C1=O: ΔE = 1.40 ± 0.03 eV, Ea = 3.33 ± 0.03 eV
→ NP1C2=CCCCC21O: ΔE = -0.07 ± 0.03 eV, Ea = 3.46 ± 0.03 eV
→ C#C.CCCC([O-])=P#[NH+]: ΔE = 1.80 ± 0.03 eV, Ea = 3.64 ± 0.03 eV  (loss of acetylene)


From C=C(CN)C1ON1C
→ C=C(CN)C(=O)NC: ΔE = -3.02 ± 0.02 eV, Ea = 1.79 ± 0.09 eV
→ C=C(/C=[N+](/C)[O-])CN: ΔE = -0.57 ± 0.02 eV, Ea = 2.05 ± 0.09 eV  (ring opening)
→ C=NC(O)C(=C)CN: ΔE = -1.75 ± 0.02 eV, Ea = 2.13 ± 0.02 eV


From FCC12CP1N2.O=C1CC=C1F
→ C=C/C(F)=C(/[O-])[NH+]1P2CC12CF: ΔE = 0.13 ± 0.04 eV, Ea = 1.57 ± 0.04 eV
→ C=C(CF)[NH+]=P1=C([O-])C(F)=CC1: ΔE = -2.63 ± 0.04 eV, Ea = 1.62 ± 0.04 eV


From CC1=C(C)C(=N)CCC1
→ C[C@]12C[C@H]1CCCC2=N: ΔE = 0.55 ± 0.03 eV, Ea = 3.01 ± 0.03 eV
→ CC1=CCCC(N)=C1C: ΔE = 0.19 ± 0.03 eV, Ea = 3.23 ± 0.03 eV  ([1,5] hydrogen shift)
→ CCC/C(C)=C(/C)C#N: ΔE = 0.22 ± 0.03 eV, Ea = 4.40 ± 0.03 eV
→ C/C=C(\C)CCCC#N: ΔE = 0.38 ± 0.03 eV, Ea = 4.58 ± 0.03 eV
→ CC/C=C(/C)C(C)=C=N: ΔE = 1.44 ± 0.03 eV, Ea = 4.99 ± 0.03 eV